Easiest reactions found, calculated (gas phase, no zero-point energy; products apart; closed-shell steps only; from a machine-learned potential, ±0.5 kcal/mol)

{"reactant": "C=C(C)C(C)CCl", "reactions_kcal_mol": [{"product": "C=C(C)C(=C)C.Cl", "barrier": 59.1, "reaction_energy": 13.4, "type": "loss of hydrogen chloride"}, {"product": "C=C(C)CC(C)Cl", "barrier": 66.9, "reaction_energy": -2.2}, {"product": "C=C(C)C(Cl)CC", "barrier": 71.9, "reaction_energy": -2.0}, {"product": "C[C@H]1C[C@]1(C)CCl", "barrier": 73.3, "reaction_energy": 5.3}, {"product": "CC1(C)CC1CCl", "barrier": 82.1, "reaction_energy": 5.3}]}